Computed reactions, easiest found (gas phase, no zero-point energy; products apart; closed-shell steps only; ±3 kJ/mol)

reaction, barrier, reaction energy (kJ/mol)
O=C(O)Cc1ncccn1>>C=C1N=CC=CN1.O=C=O,124,+75
O=C(O)Cc1ncccn1>>Cc1ncccn1.O=C=O,311,-27
O=C(O)Cc1ncccn1>>O=C(O)C=C1N=CCC=N1,333,+126
O=C(O)Cc1ncccn1>>O=C(O)CC1=NC=C=CN1,517,+236
Nc1ccncn1>>N=c1ccnc[nH]1,204,+51
Nc1ccncn1>>N=C1CC=NC=N1,339,+129
Nc1ccncn1>>[C-]#[N+]/C=C\C(=N)N,416,+198
Nc1ccncn1>>NC1=C=CNC=N1,470,+205
Nc1ccncn1>>NC1=C=CN=CN1,500,+239
CSc1nccc(C(C)(C)C)n1>>CS[C@H]1N=C[C@@H]2CC(C)(C)C2=N1,490,+174
C[Si](C)(C)c1ccnc(N)n1>>C[Si](C)(C)c1ccnc(=N)[nH]1,211,+61
C[Si](C)(C)c1ccnc(N)n1>>C[Si](C)(C)c1cc[nH]c(=N)n1,220,+72
CC(=O)Oc1nccc(C(F)F)n1>>C=C=O.Oc1nccc(C(F)F)n1,254,+120
CC(=O)Oc1nccc(C(F)F)n1>>C=C(O)Oc1nccc(C(F)F)n1,320,+90
CC(=O)Oc1nccc(C(F)F)n1>>CC(=O)OC1=NC=CC(=C(F)F)N1,327,+110
CC(=O)Oc1nccc(C(F)F)n1>>CC(=O)OC1(C(F)F)C=CN=C=N1,390,+261
CC(=O)Oc1nccc(C(F)F)n1>>CC(=O)Oc1ncc[c-][n+]1C(F)F,460,+203
CC(=O)Nc1ccncn1>>CC(=O)/N=c1\ccnc[nH]1,191,+62
CC(=O)Nc1ccncn1>>C/C(O)=N\c1ccncn1,203,+54
CC(=O)Nc1ccncn1>>C.O=C=Nc1ccncn1,370,+77
CC(=O)Nc1ccncn1>>CC(=O)/N=C1/CC=NC=N1,372,+157
CC(=O)Nc1ccncn1>>C=C1NC2=NC=NCC2O1,484,+174